Computed barriers and reaction energies (electronic energies, gas phase; relative to separate molecules; machine-learned potential, ±0.8 kcal/mol)

ClCO[C:3]1=[CH:4]C1.N=C1O[CH2:2]N=[CH:1]1>>N=C1O[CH:2]=N[C@H:1]1[C@H:4]1C[C@@H:3]1OCCl
broken C2–H5; formed C1–C4, H5–C3
activation energy 23.9 kcal/mol, ΔE = -55.4 kcal/mol

ClCO[C:3]1=[CH:4]C1.N=C1O[CH2:2]N=[CH:1]1>>N=C1O[CH:2]=N[CH:1]1[C:3]1(OCCl)C[CH2:4]1
broken C2–H5; formed C1–C3, H5–C4
activation energy 27.6 kcal/mol, ΔE = -55.6 kcal/mol

C1=NCO[C:2]1=[NH:1].ClCO[C:3]1=C[CH2:4]1>>ClCO[C:3]1([C:2]2([NH2:1])C=NCO2)C=[CH:4]1
broken C4–H5; formed N1–H5, C2–C3
activation energy 42.0 kcal/mol, ΔE = -17.2 kcal/mol